Easiest reactions found, calculated (gas phase, electronic energies; reactants and products apart; closed-shell steps only; from a machine-learned potential, ±0.016 eV)

C=C[SiH3].NO

| product | barrier (eV) | reaction energy (eV) |
|---|---|---|
| C=C[SiH2]ON.[H][H] | 1.72 | -0.73 |
| C=C[SiH2]NO.[H][H] | 1.84 | -0.20 |
| C=C.NO[SiH3] | 1.88 | -0.85 |
| ONCC[SiH3] | 1.93 | -0.96 |
| CC([SiH3])ON | 2.04 | -0.63 |
| CC([SiH3])NO | 2.14 | -0.85 |
| NOCC[SiH3] | 2.16 | -0.75 |

---

C=CC(=O)O.NO

| product | barrier (eV) | reaction energy (eV) |
|---|---|---|
| C=CC(O)(O)NO | 1.78 | 0.03 |
| C=CC(=O)ON.O | 1.89 | -0.06 |